Easiest reactions found, calculated (electronic energies, gas phase; relative to the pair in contact; ±0.3 kcal/mol)

O.[O-]/C=C/F

| product | reaction energy (kcal/mol) | barrier (kcal/mol) | kind |
|---|---|---|---|
| OC(O)[CH-]F | 34.0 | 45.8 | addition |